Substitution at carbon, calculated (gas phase, no zero-point energy; relative to the pair in contact; products in contact; closed-shell steps only)

(barrier, reaction energy; kcal/mol)
C=[O+]C.CC#CCC(=O)OO>>C=O.CC#CC/C(OO)=[O+]\C  14 ± 1  -6 ± 1
C=[N+]([O-])[O-].CSC(C)=O>>C=[N+]([O-])OC(C)=O.C[S-]  11 ± 1  +8 ± 1
O=C(Cc1ccc(Cl)cc1)OO.[Cl-]>>C=C([O-])OO.Clc1ccc(Cl)cc1  70 ± 1  +50 ± 1
CC(=O)[O-].O=C(CS)OO>>CC(=O)OCC(=O)OO.[SH-]  38 ± 1  +27 ± 1
C=[O+]C.CC(=O)OO>>C/[O+]=C(/C)OO.C=O  55 ± 1  +7 ± 1
C/C=C1\C=CC=[S+]1.CC(C)(C)Cl>>CC(c1cccs1)C(C)(C)Cl.[CH3+]  92 ± 2  +67 ± 2